Calculated reaction path (gas phase, no zero-point energy; machine-learned potential, ±0.5 kcal/mol)

CC1=CN[C@H](C)[C@]1(C)P → CC1=C(C)[C@H](P)N[C@@H]1C ([1,3] shift of a group)

23
reactant, positions in Å
C 1.57 -1.90 -0.94
C 0.46 -0.91 -0.89
C -0.46 -0.66 -1.83
N -1.46 0.26 -1.43
C -1.24 0.44 0.02
C -1.70 1.79 0.51
C 0.23 0.04 0.28
C 0.41 -0.59 1.65
P 1.37 1.49 -0.03
H 1.45 -2.67 -0.17
H 2.54 -1.43 -0.77
H 1.59 -2.40 -1.91
H -0.52 -1.12 -2.81
H -1.40 1.14 -1.94
H -1.85 -0.33 0.51
H -1.17 2.60 0.01
H -1.53 1.88 1.58
H -2.77 1.92 0.33
H 0.15 0.12 2.44
H 1.43 -0.92 1.81
H -0.25 -1.46 1.75
H 2.58 0.78 0.18
H 1.37 2.03 1.28

23
transition state, 40.8 kcal/mol above the reactant
C 1.66 -1.80 -0.79
C 0.44 -0.94 -0.68
C -0.29 -0.43 -1.75
N -1.40 0.20 -1.31
C -1.42 0.22 0.15
C -1.78 1.56 0.77
C -0.09 -0.40 0.48
C 0.30 -0.72 1.88
P 1.36 1.72 -0.80
H 1.47 -2.80 -0.39
H 2.49 -1.37 -0.24
H 1.96 -1.91 -1.83
H -0.10 -0.56 -2.80
H -1.84 0.94 -1.84
H -2.19 -0.50 0.48
H -1.02 2.30 0.53
H -1.85 1.45 1.85
H -2.75 1.90 0.41
H 0.24 0.16 2.52
H 1.31 -1.11 1.92
H -0.37 -1.47 2.30
H 2.40 0.83 -0.45
H 2.26 2.84 -0.75

23
product, -0.1 kcal/mol relative to the reactant
C 2.10 -1.23 -0.25
C 0.74 -0.63 -0.31
C 0.32 0.21 -1.49
N -1.11 0.40 -1.28
C -1.45 0.09 0.12
C -1.71 1.33 0.97
C -0.25 -0.69 0.58
C -0.27 -1.40 1.90
P 1.25 1.84 -1.50
H 2.23 -1.85 0.63
H 2.87 -0.46 -0.24
H 2.29 -1.85 -1.13
H 0.51 -0.31 -2.43
H -1.43 1.32 -1.55
H -2.34 -0.53 0.15
H -0.82 1.97 1.00
H -1.97 1.06 1.99
H -2.54 1.91 0.56
H -0.38 -0.69 2.72
H 0.63 -1.98 2.06
H -1.12 -2.08 1.95
H 2.46 1.37 -2.06
H 0.76 2.29 -2.75

Changing bonds at start, saddle and product (Å; atoms numbered as listed): C7-P9 1.88, 2.87, 3.61; C3-P9 3.36, 2.87, 1.88


CC(=C=O)C1CO1 → CC1=CCOC1=O ([1,3] shift of a group)

13
reactant, positions in Å
C -0.26 -0.40 -0.45
C 0.84 -0.93 -1.34
C -1.48 -0.20 -0.90
O -2.55 -0.03 -1.32
C 0.02 -0.09 0.97
C 0.14 1.28 1.47
O -1.04 0.50 1.71
H 1.23 -1.87 -0.94
H 1.66 -0.22 -1.40
H 0.48 -1.11 -2.34
H 0.56 -0.87 1.51
H 0.01 2.10 0.77
H 0.73 1.49 2.35

13
transition state, 29.4 kcal/mol above the reactant
C 0.05 -0.27 -0.43
C 0.78 -1.14 -1.40
C -1.26 0.10 -0.57
O -2.30 0.16 -1.08
C 0.44 0.06 0.89
C -0.11 1.28 1.47
O -1.32 0.54 1.38
H 1.10 -2.07 -0.92
H 1.67 -0.65 -1.81
H 0.13 -1.41 -2.24
H 1.07 -0.61 1.47
H -0.08 2.17 0.85
H 0.18 1.49 2.50

13
product, -50.7 kcal/mol relative to the reactant
C 0.13 -0.32 -0.29
C 0.57 -1.35 -1.28
C -1.27 0.18 -0.27
O -2.18 -0.11 -0.98
C 0.80 0.31 0.68
C -0.12 1.24 1.39
O -1.38 1.10 0.74
H 0.79 -2.29 -0.78
H 1.46 -1.03 -1.81
H -0.23 -1.52 -2.00
H 1.84 0.18 0.95
H 0.19 2.28 1.31
H -0.24 0.99 2.45

Changing bonds at start, saddle and product (Å; atoms numbered as listed): C5-O7 1.42, 1.89, 2.32; C3-O7 2.74, 2.01, 1.36


C[C@]1(O)C=N[C@H]1Cl → C/C(O)=C/N=C/Cl (ring opening)

13
reactant, positions in Å
C 0.50 -1.41 -0.28
C 0.23 0.07 -0.19
O 0.79 0.68 -1.32
C 0.48 0.71 1.16
N -0.73 1.00 1.49
C -1.24 0.47 0.20
Cl -1.97 1.72 -0.81
H 0.09 -1.93 0.58
H 1.57 -1.58 -0.33
H 0.05 -1.80 -1.19
H 0.37 1.54 -1.44
H 1.37 0.87 1.77
H -1.96 -0.33 0.31

13
transition state, 36.7 kcal/mol above the reactant
C 0.88 -1.47 -0.32
C 0.37 -0.08 -0.15
O 0.68 0.67 -1.26
C 0.23 0.52 1.15
N -0.76 1.40 1.18
C -1.53 0.85 0.20
Cl -2.35 1.88 -0.92
H 0.77 -2.04 0.60
H 1.92 -1.45 -0.63
H 0.32 -1.97 -1.11
H 0.31 1.55 -1.19
H 0.79 0.23 2.03
H -2.05 -0.08 0.38

13
product, -7.6 kcal/mol relative to the reactant
C 1.46 -1.50 0.02
C 0.56 -0.32 -0.14
O 0.53 0.12 -1.44
C -0.10 0.27 0.86
N -0.87 1.45 0.70
C -1.93 1.34 0.04
Cl -2.94 2.71 -0.27
H 1.43 -1.85 1.05
H 2.48 -1.23 -0.24
H 1.14 -2.30 -0.64
H 0.07 0.96 -1.47
H 0.05 -0.06 1.88
H -2.32 0.42 -0.39

Bond lengths, start to saddle to product (Å; atoms in order): C2-C6 1.57, 2.14, 3.00